Isomers, calculated energies in kcal/mol (gas phase, electronic energies; best shapes found; from a machine-learned potential)

isomer,energy
C/C(=C\C=N)C(=N)S,0.0
CC(C#CN)C(N)=S,7.4 ± 0.6
CC(=C=CN)C(=N)S,13.1 ± 0.6
C/C(C#CN)=C(/N)S,18.7 ± 0.6
C/C(=C\[C]N)C(=N)S,32.8 ± 0.6
C/C(C#CN)=C(/[NH3+])[S-],35.6 ± 0.6

isomer,energy
C[C@H]1OC=C[C@@]([SiH3])(Cl)[C@@H]1Cl,0.0
C=C[C@@H](Cl)[C@]([SiH3])(Cl)CC=O,9.8 ± 0.7
C[C@H]1OC[C@@H]2[SiH2][C@]2(Cl)[C@@H]1Cl,15.8 ± 0.7
C=C[C@@H](Cl)[C@]([SiH3])(Cl)/C=C\O,19.7 ± 0.7

isomer,energy
CCC1CC=COC1,0.0
C=C(CC)CCC=O,4.6 ± 0.3
C=CCC(C=O)CC,6.5 ± 0.3
C=CCO/C=C/CC,23.7 ± 0.3

isomer,energy
CC1NCNC1=S,0.0
CC1NCN=C1S,9.7 ± 0.5
CCNCN=C=S,10.3 ± 0.5
C=NC(C)C(=N)S,21.4 ± 0.5
C=NC(C)(S)C=N,27.2 ± 0.5
C=C/C(S)=N\CN,27.6 ± 0.5

isomer,energy
CC1(C#N)CC1,0.0
C[C@H]1C[C@@H]1C#N,0.1 ± 0.4
C=C(C)C=C=N,16.4 ± 0.4
C=CC(C)=C=N,17.8 ± 0.4
CC1C=CC1=N,18.9 ± 0.4
C=C1CC=C1N,20.8 ± 0.4
C[C@]12C[C@@H]1C2=N,39.9 ± 0.4
CC12CC1=C2N,61.5 ± 0.4

isomer,energy
C=C(Cl)[C@]1(C)C[C@H](N)NC1=O,0.0
C[C@]12C[C@H](NNC1=O)[C@]2(C)Cl,27.5 ± 0.8
C=C(Cl)C1(C)CCNNC1=O,29.8 ± 0.8
C=C(Cl)C(C)(CC=N)C(=N)O,29.8 ± 0.8
C=C(Cl)C1(C)CCNN=C1O,34.5 ± 0.8
C=NNC(=O)C(C)(C)C(=C)Cl,40.2 ± 0.8
C=C(Cl)C(C)(C=O)CCN=N,58.8 ± 0.8